Loss of acetylene: 6 computed examples (gas phase, no zero-point energy; products apart; closed-shell steps only; from a machine-learned potential)

barrier, reaction energy in kcal/mol
C=COC#COC>>C#C.COC=C=O  45.4 ± 0.3  2.0 ± 0.4
C=COC#C/C(C=S)=C\C>>C#C.C/C=C(/C=S)C=C=O  47.0 ± 0.7  -0.5 ± 0.8
C#CC/C=C\N>>C#C.C=CC=N  57.0 ± 0.4  23.8 ± 0.4
C=CO/C(C#N)=C(/Br)C=C>>C#C.C=CC(Br)C(=O)C#N  62.8 ± 0.7  29.0 ± 0.7
C=CC(C)(O)C=N>>C#C.C/C(O)=C/N  68.0 ± 0.5  38.2 ± 0.5
C=CC#CC#CC>>C#C.C#CC#CC  131.6 ± 0.3  44.2 ± 0.3